[1,5] hydrogen shift, calculated (electronic energies, gas phase; closed-shell steps only; ±0.6 kcal/mol)

barrier, reaction energy in kcal/mol
O=C1NCC/C1=C/O>>O=CC1=C(O)NCC1  10  9
CCC/C(=C/P)C(=S)Cl>>CCC/C(C=P)=C(/S)Cl  26  2
CC1=C(Br)C=C(F)C1>>CC1=CC(F)C=C1Br  37  3
C=C=C1OCC(C)CC1=C>>C#CC1=C(C)CC(C)CO1  44  -7
CC/C=C(/CC(C)O)C(=N)F>>C/C=C\C(CC(C)O)=C(/N)F  51  8
FC1=CCC(Cl)C1=S>>FC1=C(S)C(Cl)C=C1  72  4